Isomers, calculated energies in kJ/mol (gas phase, electronic energies; best shapes found; from a machine-learned potential)

isomer,energy
C/C=C(/C)SBCl,0
C[C@H](B=S)[C@@H](C)Cl,13 ± 2
C/C(Cl)=C(/C)BS,72 ± 2
C=C(BS)C(C)Cl,89 ± 2
C[C@@H](Cl)[C@@]1(C)BS1,119 ± 2
CBC(=S)C(C)Cl,172 ± 2

isomer,energy
C/C=C(\C)CN(C)C=S,0
C=CC(C)CN(C)C=S,10 ± 3
C=C[C@@]1(C)CN(C)[C@@H]1S,87 ± 3
C=CC1(C)C[NH+](C)C1[S-],144 ± 3

isomer,energy
CN1CC[C@@]2(C)S[C@@]12C,0
C/C=C/CN(C)C(C)=S,42 ± 3
CC1=CCN(C)C1(C)S,43 ± 3
CC1=CC[NH+](C)C1(C)[S-],96 ± 3

isomer,energy
BN(O)C(/C=C/N)=C(C)C,0
CC(C)C1=CC(N)[BH-]2[OH+]N21,11 ± 3
BN(O)/C(=C/CN)C(=C)C,42 ± 3
BN(O)[C@@]1(C(=C)C)C[C@H]1N,52 ± 3

isomer,energy
Cc1cc(=O)cco1,0
CC#C/C(O)=C/C=O,136 ± 1
CC#CC(=O)CC=O,160 ± 1
CC#CC(=O)/C=C/O,164 ± 1
CC#C/C(O)=C\C=O,165 ± 1
C=COC(C)=C=C=O,191 ± 1
C=C=C=C(O)CC=O,233 ± 1

isomer,energy
O=C1CC(B(O)O)O[SiH2]1,0
O=CCC(=O)B(O)O[SiH3],41 ± 3
O=C([SiH3])/C=C(\O)B(O)O,136 ± 3
O[B-]1(O)OC([SiH3])=CC1=[OH+],141 ± 3
O=C([SiH3])CC(=O)B(O)O,141 ± 3
O=C(CC(O)=[SiH2])B(O)O,246 ± 3
OB(O)C1(O)CC(=[SiH2])O1,304 ± 3

isomer,energy
O=CCC1=CCCCO1,0
O=C/C=C(\O)C1CCC1,10 ± 2
O=C(/C=C\O)C1CCC1,11 ± 2
O=CCC(=O)C1CCC1,32 ± 2
O=C(/C=C/O)C1CCC1,45 ± 2
O=C/C=C(/O)C1CCC1,49 ± 2
C=CC/C=C(\O)CC=O,55 ± 2
O=CCC(O)=C1CCC1,76 ± 2
O=C1C[C@@H](O)[C@@H]2CC[C@@H]12,81 ± 2

isomer,energy
CC1(CF)CCC1=O,0
C=C(CF)C(=C)OC,80 ± 2
C=C1CCC1(F)OC,82 ± 2
COC1=C(CF)CC1,110 ± 2

isomer,energy
CC(=O)C[SiH](O)Cl,0
C[C@@]1(CCl)O[Si@H]1O,191 ± 2
CC(=O)[SiH](O)CCl,195 ± 2
C=C(O)[SiH](O)CCl,223 ± 2
C/C(O)=[Si](\O)CCl,353 ± 2

isomer,energy
C=CC(=C\C)/C(=C/C)CO,0
C=CC1(/C(=C/C)CO)CC1,43 ± 2
C=CC1(C2(CC)CO2)CC1,70 ± 2